Computed reactions and barriers (gas phase, no zero-point energy; relative to the pair in contact; products in contact; machine-learned potential, ±3 kJ/mol)

N#C[CH2-:2].O=Cc1occ[cH:1]1>>N#C[CH2:2][CH:1]1C=CO/C1=C/[O-]
formed C1–C2
Ea = 48 kJ/mol, energy change -41 kJ/mol

N#C[CH2-:2].O=Cc1cc[cH:1]o1>>N#C[CH3:2].O=Cc1cc[c-:1]o1
broken C1–H3; formed H3–C2
Ea = 52 kJ/mol, energy change 13 kJ/mol

N#C[CH2-:2].O=Cc1occ[cH:1]1>>N#C[CH3:2].O=Cc1occ[c-:1]1
broken C1–H3; formed H3–C2
Ea = 59 kJ/mol, energy change 28 kJ/mol

N#C[CH2-:2].O=Cc1c[cH:1]co1>>N#C[CH3:2].[O-]/C=C1/C=[C:1]=CO1
broken C1–H3; formed H3–C2
Ea = 69 kJ/mol, energy change 41 kJ/mol